Isomers by computed energy, kcal/mol (gas phase, electronic energies; best shapes found; from a machine-learned potential, ±0.6 kcal/mol)

isomer,energy
C=C/C(S)=C/[C@H](Br)[C@H](F)Cl,0
F[C@H](Cl)[C@@H](Br)[C@@H]1CCC1=S,2
F[C@H](Cl)[C@@H](Br)[C@@H]1C[C@H]1C=S,8
F[C@H](Cl)[C@@H](Br)[C@@H]1CC=C1S,9

---

isomer,energy
CC1=NC(C)(O)CCC1,0
CCC/C(C)=N\C(C)=O,5
CC(=N)CCCC(C)=O,6
C=C(O)CCCC(C)=N,20

---

isomer,energy
C=CCCCO[SiH3],0
CCCC([SiH3])C=O,9
[SiH3]C1CCCOC1,11
CC([SiH3])CCC=O,13
C=C([SiH3])CCCO,22
C=CCC([SiH3])CO,24

---

isomer,energy
N#Cc1cccc([O-])c1,0
N#Cc1[c-]c(O)ccc1,35
N#Cc1cc[c-]c(O)c1,37
N#Cc1c[c-]cc(O)c1,48

---

isomer,energy
O=C([O-])c1cccc(O)c1,0
O=C(O)c1cccc([O-])c1,4
O=C(O)c1cc[c-]c(O)c1,40
O=C(O)c1[c-]c(O)ccc1,41
[O-]/C(O)=C1\C=C=CC(O)=C1,53

---

isomer,energy
CCC(O)N1CP1C,0
CCC1N(CO)P1C,6
CCC1N(O)CP1C,31
CCC(N=O)P(C)C,32
CCCP(C)CN=O,35

---

isomer,energy
CCC(=N)C(=N)C=O,0
CCC(=N)C(N)=C=O,4
CCC1=NC1(N)C=O,19
C/C=C(\[NH-])C(=[NH2+])C=O,25
CCC#[N+]/C(N)=C/[O-],28
C/C=C1\N2[C@H](O)[C@]12N,44

---

isomer,energy
CNC(=O)N[SiH](C)OC,0
CO[SiH](C)NC(=O)CN,6
CO[SiH](C)/N=C(\O)CN,18
CO[Si@H](C)N[C@]1(O)CN1,43

---

isomer,energy
C=C(OC)[C@H]1CC[C@H](N)C1=C,0
C=C(OC)[C@]12CC[C@H](N)[C@H]1C2,4
C=CC(C(=C)OC)/C(C)=C/N,15
C=CC(N)C(=C)/C=C(\C)OC,17

---

isomer,energy
[O-]c1cccc(Oc2ccccc2)c1,0
Oc1[c-]c(Oc2ccccc2)ccc1,33
Oc1[c-]ccc(Oc2ccccc2)c1,39